Isomers, calculated energies in kcal/mol (gas phase, no zero-point energy; best shapes found; from a machine-learned potential, ±0.7 kcal/mol)

| isomer | energy |
|---|---|
| CN[C@@]1(C)CN[C@@H](N)OC1 | 0 |
| CNC(C)(CO)CNC=N | 6 |
| CNC(C)(CN)COC=N | 10 |
| C/N=C(\C)CNC(N)OC | 18 |

| isomer | energy |
|---|---|
| CSC(=O)/C(O)=C(\S)CCl | 0 |
| CSC(=O)C(O)C(=S)CCl | 2 |
| CS/C(O)=C(\O)C(=S)CCl | 6 |
| CSC(=O)[C@@H]1O[C@@]1(S)CCl | 19 |
| CSC1=C(O)C(S)(CCl)O1 | 39 |
| C[SH+]C(=O)C([O-])C(=S)CCl | 60 |